Calculated relative energies of isomers, kcal/mol (gas phase, no zero-point energy; best shapes found; ±0.6 kcal/mol)

| isomer | energy |
|---|---|
| NC1C=C(CO)C=CC1 | 0.0 |
| N[C@H]1C=C2CO[C@@H]2CC1 | 18.3 |
| C1O[C@@H]2CC[C@H]3N[C@H]3[C@H]12 | 19.5 |